Calculated reactions, lowest barriers found (gas phase, no zero-point energy; reactants and products apart)

# N=CCONO.O=NC(=O)CO

| product | barrier (kcal/mol) | reaction energy (kcal/mol) |
|---|---|---|
| O=C(CO)N(O)N/C=C/ONO | 29.7 ± 2.2 | -18.1 ± 2.2 |

# C/C=C(\CS)C(C)N=N

| product | barrier (kcal/mol) | reaction energy (kcal/mol) |
|---|---|---|
| C/C=C(/CC)CS.N#N | 13.0 ± 0.6 | -52.4 ± 0.6 |
| C/C=C(\CC)CS.N#N | 14.7 ± 0.6 | -52.4 ± 0.6 |
| C=CC(=C)C(C)N=N.S | 59.0 ± 0.6 | 19.6 ± 0.6 |
| C/C=C/C(C)N=N.C=S | 62.4 ± 2.1 | 27.6 ± 0.6 |
| C=C[C@]1(CS)[C@H](C)N1N | 68.5 ± 0.7 | 17.7 ± 0.6 |

# CC1=C=N/C(=N/O)NC1

| product | barrier (kcal/mol) | reaction energy (kcal/mol) |
|---|---|---|
| C=C(C)C#N.N=C=NO | 35.4 ± 0.6 | -11.4 ± 0.6 |
| C=N.CC#CN=C=NO | 40.6 ± 0.6 | 36.0 ± 0.7 |